Isomers, calculated energies in kcal/mol (gas phase, electronic energies; best shapes found; from a machine-learned potential, ±0.6 kcal/mol)

C[Si](C)(C)C1CCCS1 < CCC(C=S)[Si](C)(C)C < C[Si](C)(C)[C@H]1CC[C@@H]1S
0.0, 14.5, 22.4

COC(=O)C=C(N)N < C=C(N)NC(=O)OC < CO/C(O)=C\C(=N)N < COC1(O)C=C(N)N1 < COC1(O)C=C([NH-])[NH2+]1
0.0, 6.6, 28.6, 48.7, 70.8